Dissociation, calculated (electronic energies, gas phase; products in contact; closed-shell steps only)

(barrier, reaction energy; kcal/mol)
CCONC#CSC → CC[O-].C[S+]=C=C=N: 32 ± 2, 31 ± 2
N#CC(=O)SN1NO1 → N#CC(=O)[S-].N1=[NH+]O1: 43 ± 2, 40 ± 2
C=CCN(C)C(C)(Cl)NC → C=CCN(C)/C(C)=[NH+]/C.[Cl-]: 6 ± 1, -3 ± 1
COC(N)(Br)CO → COC(=[NH2+])CO.[Br-]: 16 ± 1, 2 ± 1
Brn1cccc1 → C1=CC=[N+]=C1.[Br-]: 35 ± 2, 34 ± 2
CC(C)C(CO)NCBr → C=[NH+]C(CO)C(C)C.[Br-]: 19 ± 1, 7 ± 1
Fn1cccc1 → C1=CC=[N+]=C1.[F-]: 46 ± 2, 45 ± 2
CCC(=C=N)OOC → CCC(=O)C#[NH+].C[O-]: 7 ± 2, 6 ± 2
CP(C)CC(O)(O)Cl → CP(C)CC(O)=[OH+].[Cl-]: 21 ± 1, -10 ± 1
C=C(/C=C/C)C(=C)SNN → C=C([S-])C(=C)/C=C/C.N=[NH2+]: 47 ± 2, 43 ± 2